Loss of carbon monoxide, calculated barrier and reaction energy (gas phase, no zero-point energy; products apart; closed-shell steps only; from a machine-learned potential)

(barrier, reaction energy; kJ/mol)
CC(=O)O[C@@H]1CC[C@H](CN)C1>>CO[C@@H]1CC[C@H](CN)C1.[C-]#[O+]  465 ± 3  +126 ± 3
C=C(CF)C(=O)C=O>>C=C([C]O)CF.[C-]#[O+]  265 ± 2  +222 ± 2
N=C(O)C=O>>N[C]O.[C-]#[O+]  284 ± 2  +117 ± 1
O=C/C=C1\C=CC1>>C=C1C=CC1.[C-]#[O+]  341 ± 8  +21 ± 1
O=C[C@@H]1CC[C@H](C(=O)O)C1>>O=C[C@@H]1CC[C@H](O)C1.[C-]#[O+]  447 ± 2  +100 ± 2
CC(=O)O[C@@H]1CC[C@@H](CC(=O)O)C1>>CO[C@@H]1CC[C@@H](CC(=O)O)C1.[C-]#[O+]  473 ± 2  +127 ± 2